[1,3] hydrogen shift, calculated (gas phase, electronic energies; closed-shell steps only; ±3 kJ/mol)

reaction energy in kJ/mol
CCCC1=NCC1 → CC/C=C1\CCN1: 22
CSCC(C)/C=C/N → CSCC(C)/[C-]=C/[NH3+]: 295
COc1ccc(S(C)(=O)=O)s1 → C=S(=O)(O)c1ccc(OC)s1: 199
NCN/C(=C/O)CCF → [NH3+]C[N-]/C(=C/O)CCF: 195
CCC(C)N(C)OS → CCC(C)[NH+](C)O[S-]: 65
CNCc1cc(O)co1 → CNCC1=CC(=O)CO1: -29
C[C@@H]1OC(=C=S)[C@H]1SC=S → CC1OC(C=S)=C1SC=S: -36
CCOPN(C)N → CCO[P-]N(C)[NH3+]: 202
CC1(C)CN=CC(N)=N1 → CC1(C)CN=CC(=N)N1: 0
CC(C)C(Br)SCC=O → CC(C)C(Br)S/C=C/O: 33